Calculated start, saddle point and product (gas phase, no zero-point energy; ±0.5 kcal/mol)

CC(C)(C)C=C=[OH+] → CC1(C)CC1C=[OH+]

Start (Å)
C -1.16 -0.22 -0.41
C -1.97 0.61 0.12
O -2.72 1.34 0.78
H -1.54 -0.93 -1.13
H -2.88 2.22 0.37
C 1.10 0.00 -1.37
C 0.35 -0.21 -0.06
C 0.66 0.89 0.94
C 0.65 -1.59 0.53
H 2.17 -0.02 -1.16
H 0.88 -0.78 -2.09
H 0.86 0.97 -1.81
H 0.10 0.76 1.87
H 0.46 1.88 0.52
H 1.72 0.86 1.19
H 1.71 -1.64 0.77
H 0.42 -2.38 -0.18
H 0.09 -1.76 1.45

Saddle point (Å), 19 kcal/mol above the start
C -1.09 -0.12 -0.34
C -1.50 0.66 0.67
O -2.53 1.37 1.05
H -1.70 -0.48 -1.15
H -2.86 1.95 0.35
C 1.14 0.03 -1.46
C 0.39 -0.28 -0.15
C 0.55 0.86 0.83
C 0.80 -1.63 0.43
H 2.22 0.04 -1.28
H 0.93 -0.75 -2.18
H 0.85 0.99 -1.88
H -0.65 0.69 1.53
H 0.60 1.86 0.42
H 1.07 0.73 1.77
H 1.87 -1.65 0.61
H 0.56 -2.43 -0.27
H 0.28 -1.83 1.37

Product (Å), -30 kcal/mol from the start
C -0.70 0.78 0.04
C -1.60 0.26 0.95
O -2.88 0.21 0.80
H -1.07 1.22 -0.87
H -3.18 0.62 -0.03
C 1.04 -0.19 -1.61
C 0.70 -0.09 -0.15
C 0.72 1.19 0.51
C 0.88 -1.36 0.65
H 2.10 -0.45 -1.70
H 0.46 -0.98 -2.09
H 0.88 0.75 -2.13
H -1.28 -0.19 1.88
H 1.07 2.06 -0.03
H 0.86 1.22 1.58
H 1.94 -1.63 0.58
H 0.30 -2.18 0.24
H 0.66 -1.23 1.70

Changing bonds at start, saddle and product (Å; atoms numbered as listed): C8-H13 1.09, 1.40, 2.80; C1-C8 2.52, 2.23, 1.55; C2-H13 2.71, 1.21, 1.08


C#CCC(=S)C(C)(Br)C=C → C=CC(C)(Br)c1cccs1

Start (Å)
C 2.60 1.11 -1.36
C 2.01 0.07 -1.23
C 1.33 -1.22 -1.07
C 0.43 -1.29 0.15
S 0.79 -2.31 1.36
C -0.78 -0.35 0.25
C -1.85 -0.85 1.22
Br -1.64 -0.27 -1.52
C -0.32 1.01 0.70
C -0.60 2.19 0.17
H 3.11 2.03 -1.48
H 2.08 -2.00 -0.96
H 0.74 -1.43 -1.96
H -2.16 -1.86 0.97
H -2.70 -0.18 1.16
H -1.45 -0.85 2.23
H 0.27 0.96 1.62
H -0.25 3.10 0.64
H -1.17 2.28 -0.75

Saddle point (Å), 36 kcal/mol above the start
C 3.12 0.60 -0.09
C 2.87 0.26 -1.42
C 1.44 -0.16 -1.44
C 0.79 -0.24 -0.16
S 1.85 0.27 1.02
C -0.63 -0.63 0.12
C -0.90 -0.90 1.59
Br -0.97 -2.34 -0.84
C -1.55 0.38 -0.51
C -2.49 1.06 0.14
H 4.05 0.96 0.33
H 0.99 -0.61 -2.31
H 1.66 0.98 -1.71
H -0.75 0.01 2.17
H -0.23 -1.67 1.96
H -1.93 -1.23 1.72
H -1.39 0.54 -1.57
H -3.09 1.79 -0.38
H -2.67 0.93 1.20

Product (Å), -54 kcal/mol from the start
C 2.97 0.87 -0.11
C 2.58 0.59 -1.39
C 1.29 -0.00 -1.44
C 0.72 -0.17 -0.20
S 1.78 0.40 1.03
C -0.65 -0.67 0.13
C -0.83 -0.99 1.60
Br -0.92 -2.39 -0.85
C -1.68 0.26 -0.42
C -2.64 0.85 0.28
H 3.89 1.30 0.23
H 0.80 -0.32 -2.35
H 3.18 0.80 -2.25
H -0.71 -0.09 2.20
H -0.09 -1.72 1.92
H -1.82 -1.40 1.78
H -1.59 0.47 -1.48
H -3.33 1.54 -0.20
H -2.78 0.68 1.34

Changing bonds at start, saddle and product (Å; atoms numbered as listed): C3-H13 1.09, 1.20, 2.21; C1-S5 4.73, 1.72, 1.71; C2-H13 2.09, 1.43, 1.08